Calculated reactions, lowest barriers found (gas phase, no zero-point energy; relative to separate molecules; products apart, ions in contact)

Reactant: CN1CP(F)C(N)O1
Product: CN1CP1F.NC=O
Barrier: 41.3 ± 2.1 kcal/mol
Reaction energy: -25.7 ± 0.6 kcal/mol

Reactant: CN1CP(F)C(N)O1
Product: CN1CP(F)(=CN)O1
Barrier: 42.0 ± 0.6 kcal/mol
Reaction energy: +30.0 ± 0.6 kcal/mol

Reactant: CN1CP(F)C(N)O1
Product: C=NCP(F)C(N)O
Barrier: 58.7 ± 0.6 kcal/mol
Reaction energy: -22.8 ± 0.6 kcal/mol

Reactant: CN1CP(F)C(N)O1
Product: CN(O)CP(F)C=N
Barrier: 61.8 ± 0.6 kcal/mol
Reaction energy: +13.1 ± 0.6 kcal/mol

Reactant: CN1CP(F)C(N)O1
Product: C/N=C/P(F)C(N)O
Barrier: 63.6 ± 2.1 kcal/mol
Reaction energy: -22.9 ± 0.6 kcal/mol

Reactant: CN1CP(F)C(N)O1
Product: CN1C=PC(N)O1.F
Barrier: 65.5 ± 0.6 kcal/mol
Reaction energy: +32.5 ± 0.6 kcal/mol

---

Reactant: O=C=CCC=O.O=NCC(S)S
Product: O=CCC(C=O)O/N=C/C(S)S
Barrier: 42.9 ± 0.8 kcal/mol
Reaction energy: -30.5 ± 0.8 kcal/mol

---

Reactant: CN[C@H](C)[C@]1(C#N)N[C@@H]1O
Product: C/C=C(/C#N)NC=O.CN
Barrier: 25.0 ± 0.7 kcal/mol
Reaction energy: -7.1 ± 0.7 kcal/mol

Reactant: CN[C@H](C)[C@]1(C#N)N[C@@H]1O
Product: CN[C@H](C)[C@H](C#N)NC=O
Barrier: 46.3 ± 0.7 kcal/mol
Reaction energy: -30.1 ± 0.7 kcal/mol

Reactant: CN[C@H](C)[C@]1(C#N)N[C@@H]1O
Product: CN[C@H](C)[C@@]1(C#N)C=N1.O
Barrier: 60.1 ± 0.7 kcal/mol
Reaction energy: +24.4 ± 0.7 kcal/mol

Reactant: CN[C@H](C)[C@]1(C#N)N[C@@H]1O
Product: C=C[C@]1(C#N)N[C@@H]1O.CN
Barrier: 72.6 ± 0.7 kcal/mol
Reaction energy: +28.2 ± 0.7 kcal/mol

Reactant: CN[C@H](C)[C@]1(C#N)N[C@@H]1O
Product: CN[C@H](C)C1=N[C@@H]1O.[C-]#[NH+]
Barrier: 76.3 ± 0.7 kcal/mol
Reaction energy: +49.0 ± 0.7 kcal/mol

Reactant: CN[C@H](C)[C@]1(C#N)N[C@@H]1O
Product: C[C@H]1N(C)C(=N)[C@]12N[C@@H]2O
Barrier: 87.0 ± 0.7 kcal/mol
Reaction energy: +10.5 ± 0.7 kcal/mol

---

Reactant: C=CC#CC(C)=C(C)C
Product: C=CC=C=C(C)C(=C)C
Barrier: 50.0 ± 0.4 kcal/mol
Reaction energy: -0.1 ± 0.4 kcal/mol

Reactant: C=CC#CC(C)=C(C)C
Product: CC1=C=C=CCC1(C)C
Barrier: 87.2 ± 2.0 kcal/mol
Reaction energy: +35.7 ± 0.4 kcal/mol

---

Reactant: C=C1C=CNC1.C=NC(C)(O)N1OO1
Product: C1=CC2(CN1)CO2.C=NC(C)(O)N=O
Barrier: 9.1 ± 1.1 kcal/mol
Reaction energy: -67.1 ± 1.0 kcal/mol

Reactant: C=C1C=CNC1.C=NC(C)(O)N1OO1
Product: C=C1CN=C[C@H]1N(C)[C@](C)(O)N1OO1
Barrier: 47.7 ± 1.0 kcal/mol
Reaction energy: -14.2 ± 1.0 kcal/mol

---

Reactant: CC/C=C(/C)C(=S)Cl
Product: CC1=C(Cl)SC(C)C1
Barrier: 54.6 ± 0.6 kcal/mol
Reaction energy: -16.6 ± 0.6 kcal/mol

---

Reactant: N[C@H]1N[C@H](F)O[C@H](Br)S1
Product: Br.NC(/N=C/F)SC=O
Barrier: 24.5 ± 0.6 kcal/mol
Reaction energy: +13.6 ± 0.7 kcal/mol

Reactant: N[C@H]1N[C@H](F)O[C@H](Br)S1
Product: N[C@@H](/N=C\F)S[C@H](O)Br
Barrier: 43.3 ± 0.6 kcal/mol
Reaction energy: +7.4 ± 0.6 kcal/mol

Reactant: N[C@H]1N[C@H](F)O[C@H](Br)S1
Product: N=CN[C@H](F)O[C@@H](S)Br
Barrier: 43.5 ± 0.6 kcal/mol
Reaction energy: +4.5 ± 0.6 kcal/mol

Reactant: N[C@H]1N[C@H](F)O[C@H](Br)S1
Product: F.N[C@H]1N=CO[C@H](Br)S1
Barrier: 43.9 ± 0.6 kcal/mol
Reaction energy: +6.6 ± 0.6 kcal/mol

---

Reactant: COC1(Cl)ONC(=O)O1
Product: COC(=O)ONC(=O)Cl
Barrier: 32.3 ± 0.7 kcal/mol
Reaction energy: -11.8 ± 0.6 kcal/mol

Reactant: COC1(Cl)ONC(=O)O1
Product: COC(=O)NOC(=O)Cl
Barrier: 54.6 ± 0.7 kcal/mol
Reaction energy: -11.3 ± 0.6 kcal/mol

Reactant: COC1(Cl)ONC(=O)O1
Product: COC1(Cl)ON=C(O)O1
Barrier: 60.5 ± 0.7 kcal/mol
Reaction energy: +9.0 ± 0.6 kcal/mol

Reactant: COC1(Cl)ONC(=O)O1
Product: CCl.O=c1[nH]oc(=O)o1
Barrier: 60.9 ± 0.6 kcal/mol
Reaction energy: -11.1 ± 0.6 kcal/mol

---

Reactant: BCC(O)C(=O)CC
Product: B/C=C/C(=O)CC.O
Barrier: 53.9 ± 0.6 kcal/mol
Reaction energy: +11.4 ± 0.6 kcal/mol

Reactant: BCC(O)C(=O)CC
Product: BC/C(O)=C(\O)CC
Barrier: 73.8 ± 0.6 kcal/mol
Reaction energy: +10.3 ± 0.6 kcal/mol

Reactant: BCC(O)C(=O)CC
Product: BCC(O)/C(O)=C/C
Barrier: 74.0 ± 0.6 kcal/mol
Reaction energy: +10.0 ± 0.6 kcal/mol

Reactant: BCC(O)C(=O)CC
Product: BC.CCC(=O)C=O
Barrier: 89.9 ± 0.6 kcal/mol
Reaction energy: +17.8 ± 0.6 kcal/mol

---

Reactant: CC12NC1=C2F.OC(O)(O)S
Product: CC1=C(F)C(SC(O)(O)O)N1
Barrier: 4.4 ± 0.8 kcal/mol
Reaction energy: -75.4 ± 0.8 kcal/mol

---

Reactant: C/C(S)=C(\F)NBS
Product: CC(S)/C(F)=N/BS
Barrier: 40.8 ± 0.6 kcal/mol
Reaction energy: +1.6 ± 0.6 kcal/mol

Reactant: C/C(S)=C(\F)NBS
Product: C[C-]1[SH+]SBNC1F
Barrier: 45.8 ± 2.1 kcal/mol
Reaction energy: +29.8 ± 0.6 kcal/mol

Reactant: C/C(S)=C(\F)NBS
Product: CC(S)=C=NBS.F
Barrier: 65.3 ± 0.6 kcal/mol
Reaction energy: +26.0 ± 0.6 kcal/mol

Reactant: C/C(S)=C(\F)NBS
Product: CC(=S)/C(F)=[NH+]/[BH2-]S
Barrier: 66.0 ± 0.6 kcal/mol
Reaction energy: +34.5 ± 0.6 kcal/mol

Reactant: C/C(S)=C(\F)NBS
Product: CC(=S)/C(F)=N/BS.[H][H]
Barrier: 66.2 ± 0.6 kcal/mol
Reaction energy: +35.7 ± 0.6 kcal/mol

Reactant: C/C(S)=C(\F)NBS
Product: CC(S)(BS)C(=N)F
Barrier: 69.1 ± 0.6 kcal/mol
Reaction energy: +17.6 ± 0.6 kcal/mol

Reactant: C/C(S)=C(\F)NBS
Product: C=C=C(F)NBS.S
Barrier: 92.0 ± 0.6 kcal/mol
Reaction energy: +41.6 ± 0.6 kcal/mol

Reactant: C/C(S)=C(\F)NBS
Product: C.FC(=C=S)NBS
Barrier: 109.2 ± 0.6 kcal/mol
Reaction energy: +36.2 ± 0.6 kcal/mol

---

Reactant: CCN/C=C(/N)Cl
Product: CCNC=C=[NH2+].[Cl-]
Barrier: 34.6 ± 0.5 kcal/mol
Reaction energy: +29.2 ± 0.5 kcal/mol

Reactant: CCN/C=C(/N)Cl
Product: C=C.N=CC(N)Cl
Barrier: 61.7 ± 0.5 kcal/mol
Reaction energy: +19.9 ± 0.5 kcal/mol

Reactant: CCN/C=C(/N)Cl
Product: CCNCC(=N)Cl
Barrier: 66.5 ± 0.5 kcal/mol
Reaction energy: -1.5 ± 0.5 kcal/mol